Easiest reactions found, calculated (electronic energies, gas phase; relative to separate molecules; ±3 kJ/mol)

**C[Si]12CC1=C2N.N#C/C=C\Cl**
- C[Si-]1CC1(C#[NH+])C(=N)/C=C\Cl: ΔE -23 kJ/mol; barrier 150 kJ/mol
- C[Si@@]12C[C@@]1(N=C=C=CCl)[C@@H]2N: ΔE 33 kJ/mol; barrier 222 kJ/mol  (addition)